Calculated reaction path (electronic energies, gas phase; machine-learned potential, ±0.03 eV)

C[C@@H](SC(=O)CO)[C@H](C)O → C/C=C(/C)O.OCC(O)=S

Start (Å)
C -0.3 0.5 -2.7
C -0.7 0.2 -1.3
O -2.1 0.7 -1.1
C 0.2 0.9 -0.3
C 0.3 2.4 -0.4
S -0.2 0.4 1.4
C 0.5 -1.2 1.5
O 1.1 -1.8 0.6
C 0.3 -1.9 2.9
O 0.8 -3.2 2.8
H 0.7 0.1 -2.9
H -1.0 -0.1 -3.4
H -0.4 1.5 -2.9
H -0.7 -0.9 -1.1
H -2.4 0.4 -0.3
H 1.2 0.4 -0.4
H 0.9 2.8 0.4
H -0.7 2.8 -0.2
H 0.6 2.7 -1.3
H -0.7 -1.9 3.1
H 0.9 -1.3 3.6
H 1.2 -3.3 1.9

Saddle point (Å), 2.45 eV above the start
C 0.5 -0.1 -2.6
C -0.2 0.4 -1.3
O -1.6 0.3 -1.3
C 0.3 1.5 -0.6
C -0.6 2.4 0.1
S 1.4 0.6 1.6
C 0.6 -0.9 1.5
O 0.5 -1.5 0.4
C 0.1 -1.7 2.7
O -0.6 -2.8 2.4
H 1.6 0.0 -2.5
H 0.3 -1.1 -2.8
H 0.2 0.5 -3.4
H 0.2 -0.5 -0.5
H -1.8 -0.7 -1.4
H 1.3 1.7 -0.8
H -0.1 3.0 0.8
H -1.4 1.9 0.6
H -1.0 3.1 -0.7
H -0.5 -1.0 3.2
H 1.0 -1.9 3.3
H -0.4 -3.0 1.4

Product (Å), 0.84 eV from the start
C 0.6 -0.4 -2.7
C -0.3 0.5 -1.9
O -1.7 0.1 -1.9
C 0.0 1.5 -1.1
C -0.9 2.4 -0.4
S 1.8 0.6 2.1
C 0.7 -0.6 2.0
O -0.2 -0.8 1.0
C 0.5 -1.6 3.1
O -0.1 -2.8 2.6
H 1.6 -0.1 -2.6
H 0.5 -1.4 -2.3
H 0.3 -0.4 -3.7
H -0.0 -0.1 0.3
H -1.8 -0.7 -2.4
H 1.1 1.8 -1.1
H -0.5 2.5 0.7
H -1.9 2.0 -0.4
H -0.9 3.4 -0.8
H -0.2 -1.2 3.8
H 1.4 -1.9 3.5
H -0.8 -2.6 2.0

Changing bonds at start, saddle and product (Å; atoms numbered as listed): C2-H14 1.09, 1.26, 2.28; C4-S6 1.82, 2.63, 3.80; O8-H14 2.61, 1.35, 0.98